Easiest reactions found, calculated (gas phase, no zero-point energy; reactants and products apart; machine-learned potential, ±0.5 kcal/mol)

reaction, barrier, reaction energy (kcal/mol)
BO.O=C(Cl)CF>>OBOC(Cl)CF,19,-49
BO.O=C(Cl)CF>>O=CCF.OBCl,21,-27
BO.O=C(Cl)CF>>BOC(=O)CF.Cl,29,-1
BO.O=C(Cl)CF>>BOC(O)(Cl)CF,43,-3